Calculated barriers (gas phase, no zero-point energy; relative to separate molecules; closed-shell steps only)

product, barrier (eV)

Reactions of CC1(C)CSNC(=S)O1
CC1(C)CSN=C(S)O1	1.27 ± 0.03
C=C(C)CSNC(=O)S	1.84 ± 0.03
C=C(C)CSNC(O)=S	2.12 ± 0.03
CC(C)(O)CSN=C=S	3.05 ± 0.03

---

Reactions of CN1CC2(S)CCCN1C2
CNCC1(S)CCC=NC1	2.78 ± 0.09
CN1CCCC(=S)CN1C	3.08 ± 0.03
CCCN1CC(=S)CN1C	3.45 ± 0.03

---

Reactions of CNCC(N)SCN
CNCC=N.NCS	2.13 ± 0.02
C=C(N)SCN.CN	2.92 ± 0.02

---

Reactions of C/C=C1\COP1.O=c1oocc1[SiH3]
C=C[C@]1([C@@H]2OOC(=O)[C@H]2[SiH3])COP1	1.53 ± 0.04
CC(C1=[PH]2OC12)C1(O)OOC=C1[SiH3]	2.18 ± 0.04

---

Reactions of CC1=NOCCS1
CC(=N)SCC=O	2.36 ± 0.09
C=C.CC(=S)N=O	2.69 ± 0.09
C=C1NOCCS1	2.90 ± 0.02
C=CS/C(C)=N\O	3.34 ± 0.02
C=CSC(C)N=O	3.60 ± 0.02
C=CONC(C)=S	3.61 ± 0.02

---

Reactions of C[C@H](F)[C@@]1(C)C[C@H]1S
C[C@@H](CC=S)[C@H](C)F	2.52 ± 0.02
CC(F)C(C)(C)C=S	2.70 ± 0.02

---

Reactions of CCC(=S)C1(C)CO1
CCC(=S)C(C)C=O	2.61 ± 0.09
C=C(CO)C(=S)CC	2.70 ± 0.03
CCC(=S)CC(C)=O	2.76 ± 0.09

---

Reactions of OC1CCCOO1
O=CCCC(O)O	1.68 ± 0.09
O=CCCCOO	2.11 ± 0.01
OOC1CCCO1	2.87 ± 0.01
O/C=C/CCOO	3.28 ± 0.01